[R]C1=CC1 with cyanide: computed barriers for 6 substituents R (gas phase, electronic energies; relative to the pair in contact; lowest routes found; ±0.02 eV)

R = carbamoyl: NC(=O)C1=CC1.[C-]#N → C=C([CH-]C#N)C(N)=O

| R | barrier (eV) | reaction energy (eV) |
|---|---|---|
| trifluoromethoxy | 1.17 | -2.50 |
| acetoxy | 1.27 | -2.48 |
| difluoromethyl | 1.36 | -2.21 |
| oxiranyl | 1.46 | -2.12 |
| carbamoyl | 1.58 | -1.69 |
| dimethylphosphino | 1.59 | -1.94 |